Substituent effects on [R]CN=C=O with vinyl alcohol (addition), calculated (gas phase, electronic energies; relative to separate molecules; lowest routes found; machine-learned potential, ±0.6 kcal/mol)

R = cyano: C=CO.N#CCN=C=O → N#CC/N=C(/O)CC=O

R,barrier / kcal/mol,reaction energy / kcal/mol
trifluoromethoxy,19.7,-13.6
mercapto,21.3,-13.3
cyano,22.2,-15.9
methoxycarbonyl,22.9,-12.2
fluoromethyl,23.4,-12.9
methylthio,23.4,-12.9
H,23.5,-11.0
methoxy,23.9,-11.2
hydroxymethyl,24.5,-12.1
methoxymethyl,24.9,-11.2
chloromethyl,25.1,-12.5